Isomers, calculated energies in kJ/mol (electronic energies, gas phase; best shapes found; ±3 kJ/mol)

isomer,energy
C#Cc1cccnc1S(C)=O,0
C#Cc1cccnc1[S+]([CH2-])O,107
C#CC1=CC2C=N[C-]1[S+](C)O2,307